Lowest calculated barriers found (gas phase, no zero-point energy; products apart; closed-shell steps only)

CCC(C)N
→ C=CCC.N: energy change +16.8 ± 0.3 kcal/mol   barrier 72.4 ± 0.3 kcal/mol  (loss of ammonia)
→ C/C=C/C.N: energy change +14.4 ± 0.3 kcal/mol   barrier 75.2 ± 0.3 kcal/mol  (loss of ammonia)
→ C/C=C\C.N: energy change +15.4 ± 0.3 kcal/mol   barrier 76.0 ± 0.3 kcal/mol  (loss of ammonia)
→ CC.CC=N: energy change +17.5 ± 0.3 kcal/mol   barrier 85.1 ± 2.0 kcal/mol  (loss of ethane)
→ C.CCC=N: energy change +15.4 ± 0.4 kcal/mol   barrier 85.8 ± 2.0 kcal/mol  (loss of methane)
→ CCC(C)=N.[H][H]: energy change +26.5 ± 0.3 kcal/mol   barrier 100.2 ± 0.4 kcal/mol  (loss of hydrogen)
→ CC(C)CN: energy change +1.3 ± 0.4 kcal/mol   barrier 120.1 ± 0.5 kcal/mol

CC[C@@H](C)[C@@H]1CO1
→ CCC(C)CC=O: energy change -21.5 ± 0.3 kcal/mol   barrier 61.8 ± 2.0 kcal/mol
→ CCC(C)C(C)=O: energy change -28.6 ± 0.3 kcal/mol   barrier 62.3 ± 2.0 kcal/mol

C#CCC(C)CC
→ C/C=C/C.C=C=C: energy change +23.2 ± 0.3 kcal/mol   barrier 60.1 ± 0.3 kcal/mol
→ C/C=C\C.C=C=C: energy change +24.3 ± 0.3 kcal/mol   barrier 61.2 ± 0.3 kcal/mol
→ C=C=C.C=CCC: energy change +25.7 ± 0.3 kcal/mol   barrier 62.0 ± 0.3 kcal/mol
→ C=C1CC1(C)CC: energy change +3.6 ± 0.3 kcal/mol   barrier 81.2 ± 2.0 kcal/mol

CCC(C)C(=O)OC
→ C/C=C(/O)OC.C=C: energy change +55.5 ± 0.3 kcal/mol   barrier 71.5 ± 0.3 kcal/mol  (loss of ethylene)
→ CC/C(C)=C(\O)OC: energy change +28.8 ± 0.3 kcal/mol   barrier 79.0 ± 0.3 kcal/mol  ([1,3] hydrogen shift)
→ CC[C@@H](C)[C@]1(O)CO1: energy change +29.9 ± 0.3 kcal/mol   barrier 91.1 ± 0.3 kcal/mol
→ C.C/C=C/C.O=C=O: energy change +4.8 ± 0.3 kcal/mol   barrier 93.2 ± 0.3 kcal/mol
→ CCCC(C)C(=O)O: energy change -9.5 ± 0.3 kcal/mol   barrier 99.0 ± 0.3 kcal/mol
→ CO.C[C@@H]1C(=O)[C@@H]1C: energy change +61.6 ± 0.3 kcal/mol   barrier 100.5 ± 0.3 kcal/mol  (loss of methanol)
→ CCC(=O)C(C)OC: energy change +20.0 ± 0.3 kcal/mol   barrier 105.1 ± 2.0 kcal/mol
→ C=O.CCC(C)[C]O: energy change +91.1 ± 0.3 kcal/mol   barrier 107.6 ± 0.3 kcal/mol  (loss of formaldehyde)

CCC(C)c1ccncc1
→ C/C=C1\C=CN=CC1.C=C: energy change +57.4 ± 0.7 kcal/mol   barrier 75.1 ± 0.7 kcal/mol  (loss of ethylene)
→ C[C@@H]1CC[C@@H]2C=NCC=C12: energy change +18.8 ± 0.7 kcal/mol   barrier 96.0 ± 0.7 kcal/mol

CCC(C)S(C)(=O)=O
→ C=S(=O)(O)C(C)CC: energy change +45.9 ± 0.6 kcal/mol   barrier 62.1 ± 0.6 kcal/mol  ([1,3] hydrogen shift)
→ CCC(C)=S(C)(=O)O: energy change +50.8 ± 0.6 kcal/mol   barrier 66.0 ± 0.6 kcal/mol  ([1,3] hydrogen shift)
→ C=C.CC=S(C)(=O)O: energy change +75.8 ± 0.6 kcal/mol   barrier 88.9 ± 0.6 kcal/mol  (loss of ethylene)
→ CC=S(C)(=O)OCC: energy change +57.0 ± 0.6 kcal/mol   barrier 107.2 ± 0.6 kcal/mol  ([1,3] shift of a group)
→ CCC=S(C)(=O)OC: energy change +59.6 ± 0.6 kcal/mol   barrier 111.9 ± 0.6 kcal/mol  ([1,3] shift of a group)

CCC(C)C(C)=O
→ C/C=C(\C)O.C=C: energy change +37.7 ± 0.3 kcal/mol   barrier 61.9 ± 0.3 kcal/mol  (loss of ethylene)
→ C/C=C(/C)O.C=C: energy change +36.6 ± 0.3 kcal/mol   barrier 62.1 ± 0.3 kcal/mol  (loss of ethylene)
→ C=C(O)C(C)CC: energy change +11.1 ± 0.3 kcal/mol   barrier 68.1 ± 0.3 kcal/mol  ([1,3] hydrogen shift)
→ CC/C(C)=C(/C)O: energy change +11.2 ± 0.3 kcal/mol   barrier 72.3 ± 0.3 kcal/mol  ([1,3] hydrogen shift)
→ CC/C(C)=C(\C)O: energy change +11.2 ± 0.3 kcal/mol   barrier 72.9 ± 0.3 kcal/mol  ([1,3] hydrogen shift)
→ C/C=C/C.CC=O: energy change +28.5 ± 0.3 kcal/mol   barrier 79.2 ± 0.3 kcal/mol  (loss of acetaldehyde)
→ C[C@@H]1[C@@H](C)C1(C)O: energy change +21.6 ± 0.3 kcal/mol   barrier 81.0 ± 0.3 kcal/mol
→ CC[C@@H]1C[C@]1(C)O: energy change +21.9 ± 0.3 kcal/mol   barrier 82.5 ± 0.3 kcal/mol
→ C=CCC.CC=O: energy change +31.0 ± 0.3 kcal/mol   barrier 87.0 ± 0.4 kcal/mol  (loss of acetaldehyde)
→ C=C=O.CCCC: energy change +28.8 ± 0.3 kcal/mol   barrier 90.8 ± 0.3 kcal/mol  (loss of ketene)

C=CC(C)CC
→ C/C=C/C.C=C: energy change +24.3 ± 0.2 kcal/mol   barrier 59.2 ± 0.2 kcal/mol  (loss of ethylene)
→ C[C@H]1[C@H](C)[C@H]1C: energy change +5.0 ± 0.2 kcal/mol   barrier 80.6 ± 2.0 kcal/mol
→ CC[C@@H]1C[C@@H]1C: energy change +6.3 ± 0.2 kcal/mol   barrier 83.7 ± 0.3 kcal/mol
→ CC1CCCC1: energy change -14.9 ± 0.2 kcal/mol   barrier 104.0 ± 0.3 kcal/mol

CCC(C)Br
→ Br.C/C=C/C: energy change +21.7 ± 0.4 kcal/mol   barrier 52.3 ± 0.4 kcal/mol  (loss of hydrogen bromide)
→ Br.C=CCC: energy change +24.1 ± 0.4 kcal/mol   barrier 52.5 ± 0.4 kcal/mol  (loss of hydrogen bromide)
→ Br.C/C=C\C: energy change +22.7 ± 0.4 kcal/mol   barrier 53.2 ± 0.4 kcal/mol  (loss of hydrogen bromide)
→ CC(C)CBr: energy change +1.2 ± 0.3 kcal/mol   barrier 69.3 ± 0.4 kcal/mol
→ CCCCBr: energy change +2.7 ± 0.3 kcal/mol   barrier 69.9 ± 0.4 kcal/mol
→ C=CC(C)Br.[H][H]: energy change +38.0 ± 0.3 kcal/mol   barrier 128.1 ± 0.3 kcal/mol  (loss of hydrogen)

CCC(C)c1ccc(Cl)cc1
→ C[C@@H]1CC[C@@H]2C=C(Cl)CC=C12: energy change +18.2 ± 0.8 kcal/mol   barrier 98.1 ± 0.8 kcal/mol

CCC(C)CN
→ C=C(C)CC.N: energy change +11.6 ± 0.4 kcal/mol   barrier 74.7 ± 0.5 kcal/mol  (loss of ammonia)
→ C/C=C/C.CN: energy change +23.0 ± 0.4 kcal/mol   barrier 84.0 ± 2.0 kcal/mol  (loss of methylamine)
→ C=N.CCCC: energy change +21.7 ± 0.4 kcal/mol   barrier 103.7 ± 0.4 kcal/mol
→ CCC(C)C=N.[H][H]: energy change +29.1 ± 0.4 kcal/mol   barrier 105.5 ± 0.4 kcal/mol  (loss of hydrogen)
→ CCCC(C)N: energy change -2.2 ± 0.4 kcal/mol   barrier 118.5 ± 0.4 kcal/mol

CCC(C)CC(C)=O
→ C/C=C/C.C=C(C)O: energy change +32.6 ± 0.3 kcal/mol   barrier 61.7 ± 0.3 kcal/mol
→ C=C(C)O.C=CCC: energy change +35.1 ± 0.3 kcal/mol   barrier 62.8 ± 0.3 kcal/mol
→ C=C(O)CC(C)CC: energy change +11.2 ± 0.3 kcal/mol   barrier 69.2 ± 0.3 kcal/mol  ([1,3] hydrogen shift)
→ CCC(C)/C=C(/C)O: energy change +10.8 ± 0.3 kcal/mol   barrier 72.7 ± 0.3 kcal/mol  ([1,3] hydrogen shift)
→ C[C@@H]1CC[C@@](C)(O)C1: energy change -2.4 ± 0.3 kcal/mol   barrier 79.1 ± 0.3 kcal/mol
→ C.CCC(C)C=C=O: energy change +25.9 ± 0.3 kcal/mol   barrier 88.9 ± 0.3 kcal/mol  (loss of methane)
→ C=C=O.CCC(C)C: energy change +27.9 ± 0.3 kcal/mol   barrier 94.1 ± 0.3 kcal/mol  (loss of ketene)